Calculated reactions, lowest barriers found (electronic energies, gas phase; products apart; ±0.5 kcal/mol)

From C=C=NCSCS

| product | barrier (kcal/mol) | reaction energy (kcal/mol) | kind |
|---|---|---|---|
| C=CN=C.S=CS | 40 | +11 |  |
| C=C1NCSCS1 | 45 | -21 |  |
| C=C=NCS.C=S | 46 | +27 |  |